Easiest reactions found, calculated (gas phase, electronic energies; products apart, ions in contact; machine-learned potential)

From CC(F)(N=C=C=O)OC[SiH3]
  C=C(F)OC[SiH3].N#CC=O   barrier 128 ± 3 kJ/mol   energy change -18 ± 3 kJ/mol
  C/C(F)=N/C=C=O.O=C[SiH3]   barrier 153 ± 3 kJ/mol   energy change -45 ± 3 kJ/mol
  CC(=O)F.N#CC(=O)C[SiH3]   barrier 219 ± 3 kJ/mol   energy change -231 ± 3 kJ/mol
  C=C(N=C=C=O)OC[SiH3].F   barrier 225 ± 3 kJ/mol   energy change 77 ± 3 kJ/mol  (loss of hydrogen fluoride)
  CC(F)=[N+]=C=C=O.[O-]C[SiH3]   barrier 245 ± 9 kJ/mol   energy change 219 ± 9 kJ/mol  (dissociation)